Calculated reaction energies (gas phase, electronic energies; relative to separate molecules; from a machine-learned potential, ±0.8 kcal/mol)

O=C(O)CCC(=[O:1])[OH:2].[N+](#[CH:3])[O-:4] → O=C(O)CCC([O:1]/[CH:3]=N\[OH:4])=[O:2] (addition): broken O2–H5; formed O1–C3, H5–O4; reaction energy -24.2 kcal/mol

O=C(O)CC[C:1](O)=[O:2].[N+](#[CH:3])[O-:4] → O=C(O)CC[C:1]1(O)[O:2][CH:3]=N[O:4]1 ([3+2] cycloaddition): formed C1–O4, O2–C3; reaction energy -25.4 kcal/mol

O=C(O)CC[C:1](=O)[OH:2].[N+](#[CH:3])[O-:4] → O=C(O)CC[C:1](=O)[O:4]/N=[CH:3]\[OH:2] (two become one): broken C1–O2; formed C1–O4, O2–C3; reaction energy -29.1 kcal/mol

O=C(O)C[CH2:1]C(=O)O.[N+](#[CH:2])[O-:3] → O=C(O)C[CH:1](C(=O)O)/[CH:2]=N\[OH:3] (addition): broken C1–H4; formed C1–C2, H4–O3; reaction energy -32.9 kcal/mol